Loss of acetaldehyde, calculated reaction energy (electronic energies, gas phase; products apart; closed-shell steps only; machine-learned potential, ±0.6 kcal/mol)

reaction energy in kcal/mol
- CC(Br)OC=S → CC=O.S=CBr: 19.4
- C#CC(CN)OCC → C=C=CCN.CC=O: 3.1
- C=COC(CN)CO → CC=O.NC/C=C/O: 4.1
- C=CO[C@]1(C)C[C@H](C)[C@@H]1SC → CC=O.CS[C@@H]1C(C)=C[C@@H]1C: 9.6
- CC(O)C(=S)C(=O)O → CC=O.OC(O)=C=S: 56.3
- CC[C@]1(C)O[C@@H](C)SC1(C)C → CC=O.CCC1(C)SC1(C)C: 22.6
- CCO[C@H](C)O[C@H](C)N → CC=O.CCOC(C)N: 12.2
- CC(F)OC(C)(C)Cl → CC(C)(F)Cl.CC=O: 14.5
- CCO/C(CC(C)C)=N/C → CC=O.CN[C]CC(C)C: 51.5
- CC(=O)C(C)(C)SP → C=C(C)SP.CC=O: 30.6